Loss of formic acid, calculated barrier and reaction energy (gas phase, electronic energies; products apart; closed-shell steps only; from a machine-learned potential)

(barrier, reaction energy; kcal/mol)
COC(C(O)O)C(C)(C)O → COCC(C)(C)O.O=CO: 88.4 ± 0.4, +1.5 ± 0.4
CC/C=N/OC=O → CCC#N.O=CO: 36.2 ± 0.5, -35.4 ± 0.5
C/C=N/C(C)(CO)OC=O → C=C(CO)/N=C/C.O=CO: 40.2 ± 0.7, +17.6 ± 0.7
CPC(=C=CCS)OCO → CPC#CCCS.O=CO: 45.0 ± 0.7, -13.9 ± 0.7
O=C(O)C/C=C\O → C=CC=O.O=CO: 65.4 ± 0.3, +22.6 ± 0.3
C=C=C(OCO)C(=N)CC → CC#CC(=N)CC.O=CO: 45.7 ± 0.7, -11.2 ± 0.7